Computed reactions, easiest found (electronic energies, gas phase; products apart; closed-shell steps only)

From COO[C@](C)(Cl)[C@@](N)(O)Br
1. Br.COOC(C)(Cl)C(N)=O; activation energy 0.67 ± 0.03 eV   reaction energy -0.24 ± 0.03 eV
2. Br.COOC(C)(Cl)C(=N)O; activation energy 0.74 ± 0.03 eV   reaction energy +0.35 ± 0.03 eV
3. COO[C@](C)(Cl)[C@@]([NH3+])([O-])Br; activation energy 1.39 ± 0.03 eV   reaction energy +0.36 ± 0.03 eV
From C1CN2COC2S1
1. C1=NCCS1.C=O; activation energy 1.50 ± 0.02 eV   reaction energy -0.01 ± 0.02 eV
2. C=NCCSC=O; activation energy 1.67 ± 0.02 eV   reaction energy -0.47 ± 0.02 eV
3. C=CN1COC1S; activation energy 3.36 ± 0.09 eV   reaction energy +0.73 ± 0.02 eV
From C=N/C=C/CC1CO1
1. C=CC(CC=O)N=C; activation energy 2.47 ± 0.03 eV   reaction energy -0.83 ± 0.02 eV
2. C=N/C=C/C=C\CO; activation energy 2.60 ± 0.03 eV   reaction energy -0.60 ± 0.02 eV
3. C=N/C=C/CC(C)=O; activation energy 2.75 ± 0.09 eV   reaction energy -1.22 ± 0.02 eV
4. C/N=C/C=C\C1CO1; activation energy 3.86 ± 0.03 eV   reaction energy -0.11 ± 0.02 eV
5. C/N=C/[C@H]1C[C@@]12CO2; activation energy 4.22 ± 0.02 eV   reaction energy +0.60 ± 0.02 eV
6. C/N=C/[C@H]1C[C@]12CO2; activation energy 4.23 ± 0.02 eV   reaction energy +0.60 ± 0.02 eV
From [BH3-]C(C#[O+])C=C
1. BC(C=C)C=O; activation energy 0.33 ± 0.02 eV   reaction energy -0.65 ± 0.02 eV
2. C/C=C\C1=[O+][BH2-]1; activation energy 1.46 ± 0.02 eV   reaction energy -0.91 ± 0.02 eV
3. BC1CCC1=O; activation energy 1.52 ± 0.02 eV   reaction energy -0.92 ± 0.02 eV
From S=C=C1CC12C[SiH2]2
1. C=C1CC#CS[SiH2]1; activation energy 1.20 ± 0.02 eV   reaction energy -1.33 ± 0.02 eV
2. C=C1CC(=C=S)[SiH2]1; activation energy 1.30 ± 0.02 eV   reaction energy -1.55 ± 0.02 eV
3. C=C1[SiH2]CC1=C=S; activation energy 1.40 ± 0.03 eV   reaction energy -1.48 ± 0.02 eV
4. SC#CCC1=C[SiH2]1; activation energy 1.45 ± 0.02 eV   reaction energy -0.06 ± 0.02 eV
5. S=C[C@]12C[C@]13C[Si@@H]32; activation energy 2.53 ± 0.02 eV   reaction energy +0.10 ± 0.02 eV
6. [SiH3]CC1=CC1=C=S; activation energy 2.56 ± 0.09 eV   reaction energy +0.36 ± 0.02 eV
7. S=C=CCC1=C[SiH2]1; activation energy 2.71 ± 0.09 eV   reaction energy -0.61 ± 0.02 eV
From CBC(=N/C)/C(=C/C)CC
1. C=NC(BC)=C(CC)CC; activation energy 1.54 ± 0.03 eV   reaction energy -0.18 ± 0.03 eV
2. C=[NH+]C(=[BH-]\C)/C(=C/C)CC; activation energy 2.65 ± 0.03 eV   reaction energy +0.29 ± 0.03 eV
From CCC(O)(O)C(C)=O
1. CCC(=O)C(C)=O.O; activation energy 1.90 ± 0.01 eV   reaction energy +0.48 ± 0.01 eV
2. C=C.CC(O)=C(O)O; activation energy 2.72 ± 0.01 eV   reaction energy +1.88 ± 0.01 eV
3. C/C=C(\O)C(C)=O.O; activation energy 2.74 ± 0.01 eV   reaction energy +0.53 ± 0.01 eV
4. C=C(O)C(O)(O)CC; activation energy 3.14 ± 0.01 eV   reaction energy +0.62 ± 0.01 eV
5. CC.CC(=O)C(=O)O; activation energy 3.65 ± 0.02 eV   reaction energy +0.17 ± 0.01 eV
From C[C@H]1C(=C=O)CN(C)[C@H]1S
1. CC1C(=C=O)C[NH+](C)C1[S-]; activation energy 1.16 ± 0.03 eV   reaction energy +0.63 ± 0.03 eV
2. C[C@H]1C2=C(O)S[C@@H]1N(C)C2; activation energy 3.30 ± 0.03 eV   reaction energy +1.60 ± 0.03 eV
3. C=CC(S)N(C)CC=C=O; activation energy 3.75 ± 0.03 eV   reaction energy +0.86 ± 0.03 eV
4. C[C@H]1[C@H]2CN(C)[C@H]1SC2=O; activation energy 4.14 ± 0.03 eV   reaction energy +4.10 ± 0.03 eV